Computed reactant, transition state and product (gas phase, no zero-point energy; ±0.7 kcal/mol)

CSC1CCN1 → C=C.CSC=N (retro-[2+2] cycloaddition)

15
reactant, positions in Å
C 2.15 -0.61 1.07
S 0.67 0.37 1.38
C -0.44 -0.47 0.21
C -0.30 0.00 -1.25
C -1.47 0.95 -0.95
N -1.79 0.11 0.23
H 1.95 -1.67 1.23
H 2.51 -0.46 0.05
H 2.91 -0.28 1.77
H -0.40 -1.54 0.41
H 0.65 0.45 -1.53
H -0.57 -0.78 -1.95
H -1.14 1.95 -0.69
H -2.27 1.00 -1.68
H -2.05 0.59 1.08

15
transition state, 54.5 kcal/mol above the reactant
C 1.81 -1.42 1.63
S 0.59 -0.14 1.99
C -0.33 -0.25 0.52
C -0.16 0.93 -1.90
C -1.46 0.70 -1.22
N -1.20 0.77 0.22
H 1.32 -2.38 1.48
H 2.39 -1.15 0.75
H 2.46 -1.48 2.49
H -0.57 -1.22 0.12
H 0.65 1.32 -1.31
H -0.12 1.11 -2.97
H -2.22 1.43 -1.50
H -1.89 -0.28 -1.41
H -0.84 1.68 0.48

15
product, +7.2 kcal/mol relative to the reactant
C 1.61 -0.82 1.23
S 0.82 0.69 1.82
C -0.84 0.36 1.33
C 0.24 0.32 -2.08
C -0.96 -0.25 -2.15
N -1.84 1.11 1.49
H 1.25 -1.69 1.78
H 1.44 -0.95 0.17
H 2.68 -0.71 1.41
H -0.97 -0.60 0.84
H 1.09 -0.08 -2.63
H 0.41 1.21 -1.49
H -1.80 0.16 -1.60
H -1.13 -1.13 -2.74
H -1.59 1.98 1.97

Bond lengths, start to saddle to product (Å; atoms in order): C3–C4 1.54, 2.70, 3.58; C5–N6 1.48, 1.46, 3.98


C[C@@]1(F)CCOC[C@@H]1CO → CC1=CCOCC1CO.F (loss of hydrogen fluoride)

23
reactant, positions in Å
C 0.17 -1.92 -0.87
C 0.32 -0.73 0.05
F -0.08 -1.18 1.33
C 1.77 -0.27 0.16
C 1.88 1.21 0.51
O 0.84 1.58 1.39
C -0.42 1.57 0.74
C -0.57 0.46 -0.30
C -2.04 0.11 -0.51
O -2.69 -0.36 0.66
H 0.91 -2.67 -0.62
H -0.82 -2.36 -0.78
H 0.32 -1.61 -1.91
H 2.25 -0.88 0.93
H 2.28 -0.47 -0.79
H 2.81 1.43 1.02
H 1.84 1.83 -0.40
H -1.16 1.45 1.52
H -0.59 2.54 0.25
H -0.20 0.82 -1.27
H -2.58 1.02 -0.81
H -2.14 -0.61 -1.32
H -2.07 -0.92 1.13

23
transition state, 49.9 kcal/mol above the reactant
C 0.33 -1.53 -1.56
C 0.39 -0.45 -0.56
F 0.09 -1.88 1.08
C 1.62 -0.14 0.08
C 1.75 1.21 0.76
O 0.52 1.62 1.30
C -0.46 1.75 0.30
C -0.80 0.43 -0.39
C -2.02 -0.26 0.28
O -1.90 -0.38 1.65
H 1.09 -2.28 -1.36
H -0.65 -1.99 -1.61
H 0.55 -1.06 -2.53
H 1.24 -0.96 0.86
H 2.51 -0.54 -0.40
H 2.46 1.15 1.58
H 2.12 1.96 0.05
H -1.34 2.15 0.80
H -0.12 2.48 -0.44
H -1.12 0.63 -1.42
H -2.89 0.37 0.07
H -2.18 -1.23 -0.20
H -1.17 -1.02 1.78

23
product, +6.1 kcal/mol relative to the reactant
C 0.32 -1.53 -1.62
C 0.44 -0.35 -0.69
F 0.38 -2.04 1.78
C 1.60 -0.03 -0.10
C 1.74 1.15 0.82
O 0.49 1.61 1.27
C -0.40 1.82 0.19
C -0.78 0.52 -0.51
C -1.98 -0.17 0.16
O -1.91 -0.24 1.56
H 1.27 -2.05 -1.71
H -0.43 -2.23 -1.27
H 0.01 -1.19 -2.61
H 0.74 -1.47 1.14
H 2.50 -0.61 -0.31
H 2.31 0.88 1.70
H 2.28 1.95 0.30
H -1.28 2.30 0.62
H 0.06 2.51 -0.53
H -1.12 0.77 -1.53
H -2.87 0.43 -0.06
H -2.14 -1.16 -0.29
H -1.21 -0.85 1.81

Changing bonds at start, saddle and product (Å; atoms numbered as listed): C2–F3 1.42, 2.20, 3.00; C4–H14 1.09, 1.20, 2.09; F3–H14 2.38, 1.49, 0.93


[O-]N=C=[SH+] → O=NC=S ([1,2] hydrogen shift)

5
reactant, positions in Å
C -0.01 0.07 0.02
N 0.84 0.86 0.15
O 1.72 1.66 0.38
S -1.13 -0.88 -0.81
H -1.62 -1.49 0.27

5
transition state, 43.2 kcal/mol above the reactant
C -0.18 -0.06 -0.20
N 0.65 0.67 0.26
O 1.44 1.34 0.88
S -1.20 -0.89 -1.29
H -0.91 -0.83 0.36

5
product, +9.9 kcal/mol relative to the reactant
C -0.41 -0.28 0.08
N 0.91 0.23 0.44
O 1.16 1.32 -0.00
S -0.96 -0.28 -1.43
H -0.89 -0.77 0.92

Bond lengths, start to saddle to product (Å; atoms in order): S4–H5 1.34, 1.68, 2.40; C1–H5 2.26, 1.21, 1.09